Computed barriers for different R in [R]CCBr with hydrogen cyanide (addition) (gas phase, no zero-point energy; relative to separate molecules; closed-shell steps only; lowest routes found; machine-learned potential)

R = 2-hydroxyethyl: C#N.OCCCCBr → N=CC(CBr)CCO

| R | barrier (kcal/mol) | reaction energy (kcal/mol) |
|---|---|---|
| 2-hydroxyethyl | 92.6 ± 0.6 | -7.3 ± 0.6 |
| 4-pyridyl | 93.3 ± 0.9 | -8.6 ± 0.8 |
| difluoromethyl | 94.4 ± 0.6 | -4.6 ± 0.6 |
| H | 94.9 ± 0.4 | -8.3 ± 0.3 |
| trifluoromethoxy | 95.3 ± 0.8 | -7.4 ± 0.7 |